Computed activation energies (gas phase, electronic energies; relative to separate molecules; from a machine-learned potential, ±0.7 kcal/mol)

CS(=O)CC(=[O:1])[O:2][OH:3].c1cn[cH:5][cH:4]c1>>C1=C[C@H:4]2[O:3][C@H:5]2N=C1.CS(=O)CC([OH:1])=[O:2]
broken O2–O3, O3–H6; formed O1–H6, O3–C4, O3–C5
activation energy 28.8 kcal/mol

O=C(CS([CH3:1])=[O:2])OO.c1c[cH:4][cH:3]cn1>>O=C(C[S+]([CH2-:1])[O:2][CH:4]1C=CN=C[CH2:3]1)OO
broken C1–H5; formed O2–C4, H5–C3
activation energy 78.6 kcal/mol

CC(=[O:1])[O:2][OH:3].c1c[cH:4][nH:5]c1>>C(/C=C\[CH:4]=[O:3])=[NH:5].CC([OH:1])=[O:2]
broken O2–O3, O3–H6, C4–N5; formed O1–H6, O3–C4
activation energy 17.5 kcal/mol

CC(=[O:1])[O:2][OH:3].c1cc[nH:4]c1>>C1=C[NH+:4]([O-:3])C=C1.CC([OH:1])=[O:2]
broken O2–O3, O3–H5; formed O1–H5, O3–N4
activation energy 35.0 kcal/mol

C[C:1](OO)=[O:2].c1c[nH:4]c[cH:3]1>>C[C@:1](OO)([OH:2])[C@H:3]1C=C[N:4]=C1
broken N4–H5; formed C1–C3, O2–H5
activation energy 51.9 kcal/mol

C[C:1](=O)[O:2]O.c1cc[nH:3]c1>>C[C:1](=O)[n:3]1cccc1.O[OH:2]
broken C1–O2, N3–H4; formed C1–N3, O2–H4
activation energy 53.2 kcal/mol

OOC([CH3:1])=[O:2].c1c[cH:3][cH:4][nH]1>>OOC(=[CH2:1])[O:2][CH:4]1NC=C[CH2:3]1
broken C1–H5; formed O2–C4, H5–C3
activation energy 53.3 kcal/mol